[1,3] hydrogen shift, calculated barrier and reaction energy (electronic energies, gas phase; closed-shell steps only; machine-learned potential)

barrier, reaction energy in kJ/mol
NC1=CCN(N)CO1 | N=C1CCN(N)CO1 | 270 ± 2 | -13 ± 2
C=C=C(PC)C1CC1 | C=C/C(=P/C)C1CC1 | 185 ± 2 | -47 ± 2
CCC1CC/C1=C(/O)NN | CC[C@H]1CC[C@@H]1/C(O)=N/N | 240 ± 3 | -82 ± 3
O=S(=O)(O)OCc1ccc(F)cc1 | O=S(=O)([O-])[OH+]Cc1ccc(F)cc1 | 156 ± 4 | +59 ± 4
C=C(N)[SiH2]Br | C/C(N)=[SiH]\Br | 280 ± 2 | +90 ± 1
O=CCC(CF)CP | O/C=C/C(CF)CP | 295 ± 2 | +40 ± 2
C=C(S)NO | C=C([S-])[NH2+]O | 139 ± 2 | +63 ± 1
CSN/C=C1/CCCB1C | CS/N=C/C1CCCB1C | 207 ± 3 | +2 ± 3
CC/C(N)=C(\S)NC | CC/C(N)=C(\[S-])[NH2+]C | 135 ± 2 | +54 ± 2
C=CCOS(=O)(=O)O | C=CC[OH+]S(=O)(=O)[O-] | 156 ± 2 | +59 ± 2
S=c1[nH][nH]scno1 | Sc1n[nH]scno1 | 173 ± 2 | +38 ± 2
C/C(COC(=O)Cl)=N\O | CC(COC(=O)Cl)N=O | 351 ± 3 | +74 ± 3
C=C(C)CC(=C)S | C=C(C)CC(C)=S | 237 ± 2 | -13 ± 2